Isomers, calculated energies in kJ/mol (gas phase, no zero-point energy; best shapes found; ±2 kJ/mol)

isomer,energy
CC1(C#CC#CCl)CNOC1,0
CC12C=C=C=C(Cl)N(C1)OC2,23
CC12CON(C1)/C2=C/C#CCl,28
C[C@]12CNO[C@H]1C2=C=C=CCl,35
C[C@]12CON[C@H]1C2=C=C=CCl,38

---

isomer,energy
C=C(CN)SC=O,0
C=C(C=N)SCO,21
C=C1CNOCS1,157
CC12CN1OCS2,204
C#CCNOCS,292

---

isomer,energy
N/C(C=O)=N/NCS,0
NC(C=O)N/N=C/S,24
NC(=C/O)/N=N/CS,34
NC(C=O)/N=N/CS,42
N[C@H]1[C@@H](O)N1/N=C/S,90
NC(C=O)NN1CS1,112

---

isomer,energy
CCC(C=O)=C(N)N,0
CC/C(=C/O)C(=N)N,14
CCC(C=O)C(=N)N,28
CC[C@H]1C(=N)N[C@@H]1O,71